Lowest calculated barriers found (gas phase, electronic energies; products apart; closed-shell steps only; machine-learned potential, ±0.02 eV)

**CCCN/C=C/N**
→ C=CC.N=CCN: activation energy 2.50 eV   energy change +0.70 eV  (loss of propene)
→ CCCNCC=N: activation energy 3.69 eV   energy change -0.02 eV  ([1,3] hydrogen shift)
→ C=N/C=C/N.CC: activation energy 4.46 eV   energy change +0.64 eV  (loss of ethane)